Calculated barriers (gas phase, no zero-point energy; relative to separate molecules; closed-shell steps only)

C=C=C[C@@H](NN)[C@:1](C)([OH:2])[Cl:3]>>C=C=CC(NN)[C:1](C)=[O:2].[ClH:3]
broken C1–Cl3, O2–H4; formed Cl3–H4
Ea = 129 ± 3 kJ/mol

C=[C:1]=C[C@H:2]([C@](C)(O)Cl)[NH:3][NH2:4]>>C=[CH:1]/C=[CH:2]/C(C)(O)Cl.[NH:3]=[NH:4]
broken C2–N3, N4–H5; formed C1–H5
Ea = 185 ± 3 kJ/mol

C=[C:1]=C[C@@H:2](NN)[C@@:3](C)(Cl)[OH:4]>>C=[CH:1]/C=[CH:2]/NN.C[C:3](Cl)=[O:4]
broken C2–C3, O4–H5; formed C1–H5
Ea = 188 ± 3 kJ/mol

CC(CF)C[PH2:1].[S-][N+]#P(Cl)[CH:3]=[O:2]>>CC(CF)C[PH:1][O:2][CH2:3]P(Cl)#[N+][S-]
broken P1–H4; formed P1–O2, H4–C3
Ea = 212 ± 9 kJ/mol

CC(CF)[CH2:1]P.[S-][N+]#P(Cl)[CH:3]=[O:2]>>C[C@H](CF)[C@@H:1](P)[C@H:3](P(Cl)#[N+][S-])[OH:2]
broken C1–H4; formed C1–C3, H4–O2
Ea = 332 ± 9 kJ/mol

CCCC(=[O:1])[P:2](Cl)/[C:3](=N\C)[CH3:4]>>CCC/C([OH:1])=[P:2]\Cl.CN=[C:3]=[CH2:4]
broken P2–C3, C4–H5; formed O1–H5
Ea = 214 ± 3 kJ/mol

C/N=C(/C)P(Cl)C([CH2:3][CH2:2][CH3:1])=[O:4]>>C/N=C(/C)P(Cl)C(=[CH2:3])[OH:4].[CH2:1]=[CH2:2]
broken C1–H5, C2–C3; formed O4–H5
Ea = 256 ± 3 kJ/mol

CCCC(=O)P(Cl)/C([CH3:1])=[N:2]\C>>CCCC(=O)P(Cl)C(=[CH2:1])[NH:2]C
broken C1–H3; formed N2–H3
Ea = 279 ± 3 kJ/mol

CN=C=C(O)[C@@:1](C)([NH2:2])[C@H:3]1[NH:4][O:5]1>>CN=C=C(O)[C:1](C)=[NH:2].[CH:3](=[NH:4])[OH:5]
broken C1–C3, N2–H6, N4–O5; formed O5–H6
Ea = 170 ± 9 kJ/mol

CN=[C:1]=[C:2](O)[C@](C)([C@H]1NO1)[NH2:3]>>C/N=[CH:1]\[C@:2]1(O)[C@](C)([C@H]2NO2)[NH:3]1
broken N3–H4; formed C1–H4, C2–N3
Ea = 252 ± 3 kJ/mol

C1=CC2[CH:1]=[C:2]2O1.C1NNC([OH:3])N1>>C1=C[C@H]2[CH2:1][C@@:2]2([O:3][C@H]2NCNN2)O1
broken O3–H4; formed C1–H4, C2–O3
Ea = 104 ± 4 kJ/mol

CC[C:1](CN)([F:2])[PH2:3]>>CC[C:1](CN)=[PH:3].[FH:2]
broken C1–F2, P3–H4; formed F2–H4
Ea = 213 ± 2 kJ/mol

C[CH2:1][C:2](P)(CN)[F:3]>>C/[CH:1]=[C:2](/P)CN.[FH:3]
broken C1–H4, C2–F3; formed F3–H4
Ea = 243 ± 2 kJ/mol

CC[C:1](P)([F:2])[CH2:3]N>>CC/[C:1](P)=[CH:3]\N.[FH:2]
broken C1–F2, C3–H4; formed F2–H4
Ea = 250 ± 2 kJ/mol

CC[C:1](F)([PH2:2])[CH2:3][NH2:4]>>CC[C:1](F)([CH2:3][PH2:2])[NH2:4]
broken C1–P2, C3–N4; formed C1–N4, P2–C3
Ea = 379 ± 9 kJ/mol

C[CH2:1][C:2](F)(CN)[PH2:3]>>C[CH3:1].NC[C:2](F)=[PH:3]
broken C1–C2, P3–H4; formed C1–H4
Ea = 399 ± 2 kJ/mol

C[C:1](CC1C[NH+]1[BH2-:3]C)=[O:2]>>C[CH:1]1CC2C[NH+]2[BH-:3](C)[O:2]1
broken B3–H4; formed C1–H4, O2–B3
Ea = 189 ± 3 kJ/mol

CC(=O)C[CH:2]1C[NH+:1]1[BH2-:3]C>>CC(=O)C[CH2:2]C[NH:1][BH:3]C
broken N1–C2, B3–H4; formed C2–H4
Ea = 226 ± 3 kJ/mol

CC(=O)C[CH:3]1[CH2:1][NH+:2]1[BH2-:4]C>>CC(=O)C[CH:3]=[CH2:1].C[BH:4][NH2:2]
broken C1–N2, N2–C3, B4–H5; formed N2–H5
Ea = 231 ± 3 kJ/mol

C[BH2-][NH+:2]1[CH2:1][CH:3]1CC(C)=O>>C[BH2-]/[NH+:2]=[C:3](\CC(C)=O)[CH3:1]
broken C1–N2, C3–H4; formed C1–H4
Ea = 251 ± 9 kJ/mol

C=C=NC1[CH2:1][N:2]=C=[C:3]1Br>>C=C=N[C@H]1[CH2:1][C@@:3]1(Br)C#[N:2]
broken C1–N2; formed C1–C3
Ea = 72 ± 9 kJ/mol

CC(C[NH2:1])/N=[CH:2]\[F:3]>>CC1C[NH:1][CH:2]=N1.[FH:3]
broken N1–H4, C2–F3; formed N1–C2, F3–H4
Ea = 121 ± 2 kJ/mol

CC(CN)/N=[CH:1]\[F:2]>>CC(CN)[N+]#[C-:1].[FH:2]
broken C1–F2, C1–H3; formed F2–H3
Ea = 206 ± 2 kJ/mol

CC(C[NH2:1])/[N:2]=[CH:3]\F>>C[C@@H]1C[NH:1][C@H:3](F)[NH:2]1
broken N1–H4; formed N1–C3, N2–H4
Ea = 239 ± 2 kJ/mol

C[CH:1](/N=[CH:4]\F)[CH2:2][NH2:3]>>C/[CH:1]=N/[CH2:4]F.[CH2:2]=[NH:3]
broken C1–C2, N3–H5; formed C4–H5
Ea = 245 ± 2 kJ/mol

C[CH:1]([CH2:2]N)/[N:3]=C\F>>C/[CH:1]=[CH:2]\N.FC=[NH:3]
broken C1–N3, C2–H4; formed N3–H4
Ea = 334 ± 2 kJ/mol

C=C1CCN[C:1]1(CC)[Br:2]>>C=C1CC[NH+]=[C:1]1CC.[Br-:2]
broken C1–Br2
Ea = 33 ± 3 kJ/mol

C[CH2:4][C:2]1([Br:3])NCCC1=[CH2:1]>>C[CH:4]([C:2]1=C([CH3:1])CCN1)[Br:3]
broken C2–Br3, C4–H5; formed C1–H5, Br3–C4
Ea = 357 ± 9 kJ/mol

CCC1(Br)C(=[CH2:1])[CH2:2][CH2:3][NH:4]1>>CCC(Br)(C([CH3:1])=[CH2:2])[N:4]=[CH2:3]
broken C2–C3, N4–H5; formed C1–H5
Ea = 363 ± 9 kJ/mol

C=C1[CH2:1]CN[C:2]1(CC)[Br:3]>>C=C1[C@@H:1]([Br:3])CN[C@H:2]1CC
broken C1–H4, C2–Br3; formed C1–Br3, C2–H4
Ea = 372 ± 3 kJ/mol

CC1=[C:1](C)SC(=[C:2]=S)[CH2:3][O:4]1>>CC([C:1]1(C)SC(=[CH2:3])[C:2]1=S)=[O:4]
broken C3–O4; formed C1–C2
Ea = 161 ± 3 kJ/mol

CC1=C(C)[O:4][CH2:3][C:2](=C=S)[S:1]1>>CC(C(C)=[O:4])=[S:1].S=C=[C:2]=[CH2:3]
broken S1–C2, C3–O4
Ea = 181 ± 3 kJ/mol

CC1=[C:1](C)OC[C:3](=C=[S:4])[S:2]1>>CC([C:1]1(C)OC[C:3]#C[S:4]1)=[S:2]
broken S2–C3; formed C1–S4
Ea = 248 ± 9 kJ/mol

CC1=C(C)[O:3][CH2:2]C(=[C:1]=S)S1>>C/C(SC1=[CH:2][C:1]1=S)=C(\C)[OH:3]
broken C2–O3, C2–H4; formed C1–C2, O3–H4
Ea = 338 ± 3 kJ/mol

C[C@@H:1]1[O:2][C@:3]2(COCO2)[C@@H:4]1Br>>Br/[CH:4]=[C:3]1\COCO1.C[CH:1]=[O:2]
broken C1–C4, O2–C3
Ea = 222 ± 3 kJ/mol

C[C@@H:1]1[O:2][C@:3]2(COCO2)[C@@H:4]1Br>>C/[CH:1]=[CH:4]\Br.C1OC[C:3](=[O:2])O1
broken C1–O2, C3–C4
Ea = 241 ± 3 kJ/mol